Loss of chloromethane, calculated barrier and reaction energy (gas phase, electronic energies; products apart; closed-shell steps only; ±0.5 kcal/mol)

(barrier, reaction energy; kcal/mol)
COC(C)(Cl)C[SiH3]>>CC(=O)C[SiH3].CCl  67.6  2.4
CN(C#CS)CCl>>C=NC#CS.CCl  82.5  19.1
CCC1=CC(F)(CCl)ONC1>>CCC1=CNOC(F)=C1.CCl  83.3  30.8
CCC(CC)OCCl>>CCC(=O)CC.CCl  87.5  1.3